Calculated reactions (gas phase, electronic energies; relative to separate molecules; closed-shell steps only; machine-learned potential)

{"reactant": "CCCNC(CN)COC", "reactions_kcal_mol": [{"product": "C=C(CN)NCCC.CO", "barrier": 73.8, "error": 0.7, "type": "loss of methanol"}, {"product": "C.CCCNC(C=N)CO", "barrier": 93.8, "error": 0.7, "type": "loss of methane"}]}


{"reactant": "BCSC=C=NCN", "reactions_kcal_mol": [{"product": "BCSCC#N.C=N", "barrier": 28.0, "error": 0.6}, {"product": "BCSC=C=N.C=N", "barrier": 46.2, "error": 0.7}]}


{"reactant": "CC1(N)N=NC/C1=C\\CBr", "reactions_kcal_mol": [{"product": "Br.C=CC1=CN=NC1(C)N", "barrier": 39.2, "error": 0.8, "type": "loss of hydrogen bromide"}, {"product": "CC1=NN=C/C1=C\\CBr.N", "barrier": 46.8, "error": 0.7, "type": "loss of ammonia"}, {"product": "CC1(N)N=[NH+][CH-]/C1=C\\CBr", "barrier": 65.2, "error": 0.7, "type": "[1,2] hydrogen shift"}, {"product": "CC(=N)/N=N\\C/C=C\\CBr", "barrier": 93.3, "error": 0.7}]}


{"reactant": "C[C@H]1O[C@@H](C)C(=N)N1N", "reactions_kcal_mol": [{"product": "C=COC(C)/C(N)=N/N", "barrier": 72.0, "error": 0.6}, {"product": "C=CC(=N)N(N)C(C)O", "barrier": 72.0, "error": 0.6}, {"product": "C=CN(N)C(=N)C(C)O", "barrier": 74.2, "error": 0.6}, {"product": "CC1=C(N)N(N)C(C)O1", "barrier": 82.7, "error": 0.6, "type": "[1,3] hydrogen shift"}, {"product": "C/C=C(/N)N(N)C(C)=O", "barrier": 92.7, "error": 0.6}]}


{"reactant": "CSC(O)C(F)=S", "reactions_kcal_mol": [{"product": "C=S.O/C=C(\\F)S", "barrier": 38.4, "error": 0.5}, {"product": "C=S.O/C=C(/F)S", "barrier": 40.7, "error": 0.5}, {"product": "CS.O=CC(F)=S", "barrier": 49.5, "error": 0.5, "type": "loss of methanethiol"}, {"product": "CS[C@H]1O[C@@]1(F)S", "barrier": 54.8, "error": 0.5}, {"product": "CS/C(O)=C(/F)S", "barrier": 63.0, "error": 0.5, "type": "[1,3] hydrogen shift"}, {"product": "CSC(O)=C=S.F", "barrier": 64.8, "error": 0.5, "type": "loss of hydrogen fluoride"}]}


{"reactant": "OC1CC=C1CCCF", "reactions_kcal_mol": [{"product": "C=C/C(=C/O)CCCF", "barrier": 28.4, "error": 0.6, "type": "ring opening"}, {"product": "FCCC[C@]12CC[C@H]1O2", "barrier": 75.1, "error": 0.7}, {"product": "C/C=C(\\C=O)CCCF", "barrier": 76.0, "error": 0.6}, {"product": "O=CC/C=C/CCCF", "barrier": 76.9, "error": 0.6}, {"product": "FCCCC1=CC=C1.O", "barrier": 86.7, "error": 0.7, "type": "loss of water"}]}


{"reactant": "CC(=O)/[NH+]=C\\COC(C)=O", "reactions_kcal_mol": [{"product": "CC(=O)N[C]C[OH+]C(C)=O", "barrier": 62.4, "error": 0.7, "type": "[1,3] hydrogen shift"}]}


{"reactant": "CN1CCCOC1C=S", "reactions_kcal_mol": [{"product": "C=NCCCO/C=C/S", "barrier": 46.9, "error": 0.6}, {"product": "C[N+]1=CCCOC1C[S-]", "barrier": 49.2, "error": 0.6, "type": "[1,4] hydrogen shift"}, {"product": "S[C@H]1CN2CCCO[C@H]12", "barrier": 73.3, "error": 0.6}, {"product": "CN(C=C=S)CCCO", "barrier": 75.4, "error": 0.6}, {"product": "C=CCOC(C=S)NC", "barrier": 75.7, "error": 0.6}, {"product": "CCCN(C)C(=O)C=S", "barrier": 96.3, "error": 2.1}, {"product": "COCCC/N=C\\C=S", "barrier": 98.3, "error": 0.6}]}


{"reactant": "CCOC(O)(P)OC#N", "reactions_kcal_mol": [{"product": "CCOC(=O)P.N=C=O", "barrier": 4.7, "error": 0.6, "type": "loss of isocyanic acid"}]}


{"reactant": "CN/N=C(/C)N.COCC=O", "reactions_kcal_mol": [{"product": "C/N=N/[C@](C)(N)[C@@H](O)COC", "barrier": 28.6, "error": 0.8, "type": "addition"}, {"product": "CN/N=C(/C)NC(O)COC", "barrier": 40.7, "error": 0.8, "type": "addition"}, {"product": "CNN(C(C)=N)C(O)COC", "barrier": 40.8, "error": 0.8, "type": "addition"}]}


{"reactant": "CC1=NCSC(C)/C1=C/O", "reactions_kcal_mol": [{"product": "C/C=C(CO)\\C(C)=N/C=S", "barrier": 54.4, "error": 0.7}, {"product": "CC1=C(C=O)C(C)SCN1", "barrier": 57.0, "error": 0.7, "type": "[1,5] hydrogen shift"}, {"product": "C/C=C(C=O)/C(C)=N\\CS", "barrier": 57.6, "error": 0.7}, {"product": "CC1=NCS[C@H](C)[C@H]1C=O", "barrier": 60.3, "error": 0.7, "type": "[1,3] hydrogen shift"}, {"product": "CC1=NCS[C@H](C)[C@@H]1C=O", "barrier": 60.8, "error": 0.7, "type": "[1,3] hydrogen shift"}, {"product": "C=N/C(C)=C1\\[C@H](C)S[C@H]1O", "barrier": 67.4, "error": 2.1, "type": "[1,5] shift of a group"}, {"product": "C=NC(C)=C=CO.CC=S", "barrier": 68.1, "error": 0.7, "type": "retro-[4+2] cycloaddition"}, {"product": "C.CC1SCN=C=C1C=O", "barrier": 71.6, "error": 0.7, "type": "loss of methane"}]}


{"reactant": "C=C(N)C(N)(CC)C(=C)CN", "reactions_kcal_mol": [{"product": "CC[C@]1(N)C(=N)C[C@@]1(C)CN", "barrier": 66.2, "error": 2.1}, {"product": "C=C(N)C(=N)C(=C)CN.CC", "barrier": 102.5, "error": 0.8, "type": "loss of ethane"}]}